Addition, calculated (gas phase, electronic energies; relative to separate molecules; closed-shell steps only)

(barrier, reaction energy; eV)
CC(=O)O.N#CN>>CC(O)(O)N=C=N  1.39 ± 0.02  +0.33 ± 0.02
Cl.N#Cc1ccc(N)cc1>>N=C(Cl)c1ccc(N)cc1  1.41 ± 0.03  -0.19 ± 0.03
C#[N+][O-].N#Cc1cccs1>>N#CC1(/C=N/[O-])C=CC=[S+]1  1.71 ± 0.09  +1.21 ± 0.09
COc1ccc(C#N)cc1.CS>>COc1ccc([C]NSC)cc1  2.50 ± 0.04  +1.86 ± 0.04
N#CCCl.O=CO>>N#CC(Cl)C(O)O  2.90 ± 0.02  -0.05 ± 0.02
N#Cc1ccco1.c1ccoc1>>N=C(c1ccco1)c1ccco1  3.84 ± 0.04  -0.67 ± 0.04